Substituent effects on [R]C1CN1 (ring opening), computed (electronic energies, gas phase; lowest routes found; machine-learned potential)

R = isopropyl: CC(C)C1CN1 → [CH2-]/[NH+]=C/C(C)C

| R | barrier (kJ/mol) | reaction energy (kJ/mol) |
|---|---|---|
| 2-thienyl | 161 ± 2 | 66 ± 2 |
| isopropenyl | 162 ± 2 | 62 ± 2 |
| formyl | 162 ± 1 | 43 ± 2 |
| 4-cyanophenyl | 166 ± 3 | 63 ± 3 |
| 4-methylphenyl | 167 ± 3 | 71 ± 3 |
| phenyl | 168 ± 3 | 70 ± 3 |
| 4-pyridyl | 168 ± 3 | 63 ± 3 |
| 4-fluorophenyl | 169 ± 3 | 74 ± 3 |
| acetyl | 179 ± 2 | 26 ± 2 |
| chloro | 179 ± 1 | 102 ± 1 |
| hydroxy | 181 ± 1 | 117 ± 1 |
| nitro | 181 ± 2 | 45 ± 2 |
| methoxycarbonyl | 185 ± 2 | 39 ± 2 |
| methylsulfonyl | 187 ± 2 | 59 ± 2 |
| carbamoyl | 187 ± 2 | 74 ± 2 |
| dimethylphosphino | 198 ± 2 | 69 ± 2 |
| dihydroxyboryl | 198 ± 2 | 61 ± 2 |
| ethyl | 198 ± 2 | 103 ± 1 |
| benzyl | 200 ± 3 | 98 ± 3 |
| tert-butyl | 202 ± 2 | 104 ± 2 |
| propargyl | 202 ± 2 | 97 ± 2 |
| cyanomethyl | 202 ± 2 | 98 ± 2 |
| isopropyl | 203 ± 2 | 105 ± 2 |
| chloromethyl | 203 ± 2 | 85 ± 2 |
| difluoromethyl | 203 ± 2 | 85 ± 2 |
| aminomethyl | 204 ± 2 | 90 ± 2 |